[1,3] hydrogen shift: 15 computed examples (gas phase, electronic energies; closed-shell steps only; ±0.5 kcal/mol)

(reaction energy; kcal/mol)
C=COC1=CN1O | C=COC1C=[N+]1[O-] | -10
O=C(C[SiH3])NO | ON/C(O)=C/[SiH3] | 20
BN=C(C)/C(C)=C\CC | BNC(=C)/C(C)=C\CC | -3
C=C(O)OCCCOC | COCCCOC(C)=O | -26
C=C(F)CO[SiH3] | C/C(F)=C/O[SiH3] | -2
CC(=O)NO | C/C(O)=N\O | 5
O=C(S)CC(F)(Cl)Br | OC(=S)CC(F)(Cl)Br | 2
O=C(O)CCC(=O)NO | O=C(O)C/C=C(/O)NO | 25
CN(CS)C(N)O | C[NH+](C[S-])C(N)O | 13
Nc1ccc(CC(=O)NO)cc1 | Nc1ccc(/C=C(/O)NO)cc1 | 22
O=C(CCc1ccccc1)NO | [O-]/C(=C\Cc1ccccc1)[NH2+]O | 37
C/N=C(\N)C(O)F | CN/C(N)=C(\O)F | 20
C=C(O)C(C)(N)C(=O)S | C=C(O)C([CH2-])([NH3+])C(=O)S | 59
O=C(S)N1CONSC1 | OC(=S)N1CONSC1 | 1
C=C(C)NCON | CC(C)=NCON | -2